Calculated start, saddle point and product (gas phase, no zero-point energy; from a machine-learned potential, ±0.6 kcal/mol)

C[C@H]1[C@@H]2CBN2[C@@H]1O → C[C@@H]1C=N[C@H]1CBO

Start (Å)
C 2.179 0.056 -0.374
C 0.713 0.319 -0.122
C 0.116 -0.047 1.253
O -0.108 1.039 2.093
N -1.062 -0.616 0.568
B -2.193 0.019 -0.025
C -1.580 -0.094 -1.504
C -0.347 -0.628 -0.742
H 2.431 -0.980 -0.144
H 2.429 0.235 -1.420
H 2.807 0.703 0.238
H 0.445 1.358 -0.327
H 0.675 -0.835 1.768
H -0.344 0.719 2.965
H -3.130 0.531 0.497
H -2.010 -0.768 -2.242
H -1.407 0.875 -1.975
H 0.054 -1.597 -1.046

Saddle point (Å), 16.8 kcal/mol above the start
C 2.260 -0.533 -0.242
C 0.945 0.221 -0.158
C 0.150 -0.117 1.073
O -1.033 1.262 1.196
N -0.719 -0.983 0.468
B -1.868 0.212 0.364
C -1.463 0.385 -1.183
C -0.231 -0.480 -0.892
H 2.108 -1.595 -0.048
H 2.684 -0.428 -1.239
H 2.985 -0.150 0.478
H 1.074 1.285 -0.346
H 0.447 -0.137 2.117
H -1.355 1.285 2.101
H -2.961 0.050 0.817
H -2.142 -0.129 -1.863
H -1.261 1.383 -1.570
H 0.051 -1.243 -1.616

Product (Å), -27.3 kcal/mol from the start
C 2.355 -0.206 -0.454
C 0.977 -0.011 0.147
C 0.556 -0.915 1.269
O -1.494 1.882 0.780
N -0.452 -1.500 0.719
B -2.136 0.833 0.201
C -1.423 0.095 -0.994
C -0.220 -0.725 -0.549
H 2.544 -1.259 -0.660
H 2.446 0.344 -1.390
H 3.131 0.154 0.220
H 0.776 1.041 0.350
H 0.922 -1.088 2.277
H -1.995 2.263 1.503
H -3.215 0.522 0.610
H -2.127 -0.569 -1.497
H -1.082 0.827 -1.734
H 0.109 -1.401 -1.341

Changing bonds at start, saddle and product (Å; atoms numbered as listed): C3-O4 1.39, 1.82, 3.50; N5-B6 1.43, 1.66, 2.92; O4-B6 3.14, 1.58, 1.36


CSC1(C(C)(C)N)CC1 → C=C(C)N.CSC1CC1

Start (Å)
C -2.280 0.310 -1.607
S -0.689 -0.498 -1.857
C 0.331 0.230 -0.576
C 0.376 -0.499 0.787
C 1.041 -1.857 0.599
C -1.032 -0.675 1.341
N 1.138 0.212 1.815
C 1.609 0.824 -1.114
C 0.495 1.725 -0.663
H -2.163 1.391 -1.597
H -2.768 -0.016 -0.692
H -2.895 0.030 -2.459
H 1.048 -2.397 1.544
H 0.512 -2.445 -0.149
H 2.073 -1.729 0.266
H -1.529 0.291 1.444
H -0.976 -1.141 2.323
H -1.629 -1.307 0.686
H 2.089 0.394 1.523
H 0.707 1.097 2.044
H 2.490 0.762 -0.494
H 1.788 0.737 -2.175
H 0.639 2.273 0.256
H -0.064 2.246 -1.425

Saddle point (Å), 92.3 kcal/mol above the start
C -2.457 -0.088 -1.768
S -0.829 -0.595 -2.338
C 0.173 0.149 -1.041
C 0.522 -0.460 1.710
C 1.159 -1.594 1.086
C -0.925 -0.507 2.013
N 1.183 0.637 1.925
C 1.545 0.501 -1.605
C 0.548 1.591 -1.356
H -2.522 0.999 -1.734
H -2.668 -0.487 -0.775
H -3.199 -0.469 -2.466
H 0.698 -2.545 1.325
H 0.796 -1.188 0.046
H 2.242 -1.602 1.138
H -1.338 0.478 2.217
H -1.078 -1.163 2.871
H -1.420 -0.931 1.143
H 2.150 0.703 1.651
H 0.695 1.491 2.137
H 2.413 0.402 -0.952
H 1.778 0.295 -2.645
H 0.709 2.272 -0.524
H 0.134 2.070 -2.238

Product (Å), +17.1 kcal/mol from the start
C -2.589 -0.254 -2.016
S -1.100 -0.854 -2.832
C 0.077 -0.513 -1.555
C 0.721 -0.015 2.092
C 1.525 -1.051 1.826
C -0.772 -0.118 2.087
N 1.195 1.247 2.456
C 1.467 -0.139 -1.980
C 0.572 0.894 -1.355
H -2.490 0.801 -1.770
H -2.792 -0.826 -1.112
H -3.416 -0.386 -2.711
H 1.109 -2.028 1.638
H -0.000 -1.128 -0.669
H 2.601 -0.948 1.832
H -1.197 0.542 1.327
H -1.178 0.181 3.053
H -1.089 -1.134 1.869
H 2.165 1.413 2.247
H 0.612 2.015 2.166
H 2.279 -0.532 -1.389
H 1.655 -0.059 -3.040
H 0.793 1.197 -0.343
H 0.164 1.656 -2.003

Bond lengths, start to saddle to product (Å; atoms in order): C3-C4 1.55, 2.84, 3.74; C5-H14 1.09, 1.17, 2.92; C3-H14 2.71, 1.83, 1.08